Computed reactions and their energies (gas phase, no zero-point energy; products apart; machine-learned potential, ±0.5 kcal/mol)

Reactions of CC#CSC=O

| product | reaction energy (kcal/mol) | kind |
|---|---|---|
| CC=C=S.[C-]#[O+] | -7 | loss of carbon monoxide |
| CC#COC=S | 23 | [1,3] shift of a group |
| C=C=C1SC1O | 19 |  |

Reactions of C[N+]1=NC(C(=S)Cl)=C[BH2-]1

| product | reaction energy (kcal/mol) | kind |
|---|---|---|
| CN1BCC(C(=S)Cl)=N1 | -28 | [1,2] hydrogen shift |
| C[NH+]1[BH-]=CC(C(=S)Cl)=N1 | 2 | [1,5] hydrogen shift |